Ring closure (ring of 4), calculated (gas phase, electronic energies; closed-shell steps only)

barrier, reaction energy in kJ/mol
BNC(N)OC | C[O+]1[BH2-]NC1N | 90 ± 2 | 88 ± 2
BNC(N)OC | COC1N[BH2-][NH2+]1 | 90 ± 2 | 77 ± 2
CCC(=C=O)/C(F)=C(/F)Br | CCC1=C(F)C(F)(Br)C1=O | 100 ± 3 | -35 ± 3
C=C(C=S)C(N)=O | NC(=O)C1=CSC1 | 128 ± 2 | 10 ± 2
C/C=N/C(=N/C)C(C)C | CC(C)C1=NC(C)N1C | 140 ± 3 | 29 ± 3
C=C(CO)/N=C/SC | CSC1CC(CO)=N1 | 151 ± 2 | 33 ± 2
C=C(S)C(=C)C(C)(O)CC | CCC(C)(O)C1=C(S)CC1 | 164 ± 3 | 3 ± 3
C=C(C)C(=C)CCC | CCCC1=C(C)CC1 | 188 ± 1 | 28 ± 1
CC12CC=C1C(=S)OC2 | C[C@]12COC3=C1[C@H](C2)S3 | 217 ± 3 | 134 ± 3
C=N/N=C(\F)C(C)(N)CO | C[C@](N)(CO)[C@@]1(F)CN=N1 | 232 ± 3 | 51 ± 3
C=C(C(=O)OC)C(C)Br | COC1=C(C(C)Br)CO1 | 259 ± 3 | 167 ± 3
C=Cc1cn[nH]n1 | C1=NNN2CC=C12 | 298 ± 2 | 268 ± 2